Calculated reactions (gas phase, no zero-point energy; relative to separate molecules; closed-shell steps only)

CO[CH:2](C(C)=[CH2:1])[O:3][CH3:4] → CO[CH:2]=C(C)[CH3:1].[O:3]=[CH2:4] (loss of formaldehyde): broken C2–O3, C4–H5; formed C1–H5; barrier 48.7 ± 0.3 kcal/mol

CO[CH:2](C(C)=[CH2:1])[O:3]C → CO/[CH:2]=C(/C)[CH2:1][O:3]C ([1,3] shift of a group): broken C2–O3; formed C1–O3; barrier 69.0 ± 0.4 kcal/mol

CO[CH:3]([C:2](C)=[CH2:1])[O:4][CH3:5] → CO[C:3]([CH:2](C)[CH2:1][CH3:5])=[O:4] (rearrangement): broken C3–H6, O4–C5; formed C1–C5, C2–H6; barrier 91.5 ± 0.3 kcal/mol

C=C(C)[CH:1]([O:2][CH3:3])[O:4][CH3:5] → C=C(C)[CH:1]=[O:4].[CH4:5].[O:2]=[CH2:3] (fragmentation): broken C1–O2, C3–H6, O4–C5; formed C5–H6; barrier 92.1 ± 0.4 kcal/mol

C=C(C)[CH:1](OC)[O:2][CH3:3] → C=C(C)[C:1](OC)=[O:2].[CH4:3] (loss of methane): broken C1–H4, O2–C3; formed C3–H4; barrier 99.1 ± 0.3 kcal/mol

COC(C(=[CH2:1])[CH3:2])[O:3][CH3:4] → COC(C([CH2:1][CH3:4])=[CH2:2])[OH:3] (rearrangement): broken C2–H5, O3–C4; formed C1–C4, O3–H5; barrier 105.7 ± 2.0 kcal/mol


C1=C([BH2:2])[CH2:4][O:3]1.S[C@]12O[C@H]1C[S:1]2 → SC12OC1C[S+:1]2[BH2-:2]C(C=[O:3])=[CH2:4] (two become one): broken O3–C4; formed S1–B2; barrier 18.0 ± 0.8 kcal/mol

C1=C([BH2:2])[CH2:4][O:3]1.C1S[C@@]2([SH:1])O[C@@H]12 → C(C([BH2-:2][SH+:1]C12OC1CS2)=[CH2:4])=[O:3] (two become one): broken O3–C4; formed S1–B2; barrier 20.3 ± 0.8 kcal/mol


CC(C)[C@H]1CC[C@@H:1]([Cl:2])/C1=N\[NH2:3] → CC(C)C1CC[CH:1]=C1N=[NH:3].[ClH:2] (loss of hydrogen chloride): broken C1–Cl2, N3–H4; formed Cl2–H4; barrier 27.5 ± 0.8 kcal/mol

CC(C)[C@H]1CC[C@@H:1](Cl)/[C:2]1=N\[NH2:3] → CC(C)C(CC[CH2:1]Cl)[C:2]#[N+][NH-:3] (rearrangement): broken C1–C2, N3–H4; formed C1–H4; barrier 84.6 ± 0.8 kcal/mol


F/C(Cl)=C\[C:3]#[C:2][CH3:1] → F/C(Cl)=C\[C:3]1=[CH:2][CH2:1]1 (rearrangement): broken C1–H4; formed C1–C3, C2–H4; barrier 76.7 ± 0.5 kcal/mol

F/[C:2](Cl)=C\C#C[CH3:1] → F[CH:2](Cl)C=C=C=[CH2:1] ([1,5] hydrogen shift): broken C1–H3; formed C2–H3; barrier 77.3 ± 0.5 kcal/mol

CC#C/[CH:1]=[C:2](\F)[Cl:3] → CC#C[C:1]#[C:2]F.[ClH:3] (loss of hydrogen chloride): broken C1–H4, C2–Cl3; formed Cl3–H4; barrier 88.8 ± 0.5 kcal/mol

C[C:1]#[C:2]/[CH:3]=C(\F)Cl → C[C:1]1=[CH:2][C:3]/1=C(/F)Cl (rearrangement): broken C3–H4; formed C1–C3, C2–H4; barrier 96.2 ± 0.5 kcal/mol

C[C:1]#C/[CH:2]=C(\F)Cl → C[CH:1]=C=[C:2]=C(F)Cl (rearrangement): broken C2–H3; formed C1–H3; barrier 96.8 ± 0.5 kcal/mol


CSC1=C(C)[NH:3]1.C[C:1](CSO)=[O:2] → CSC1=C(C)[N:3]1[C:1](C)(CSO)[OH:2] (addition): broken N3–H4; formed C1–N3, O2–H4; barrier 16.2 ± 0.8 kcal/mol

CS[C:3]1=[C:4](C)N1.OSCC([CH3:1])=[O:2] → CS[C@@:3]1([O:2]C(CSO)=[CH2:1])N[C@H:4]1C (addition): broken C1–H5; formed O2–C3, H5–C4; barrier 21.0 ± 0.9 kcal/mol

CSC1=[C:4](C)[NH:5]1.C[C:1](=O)[CH2:2][S:3]O → CSC1=[N:5][C:4]1(C)[S+:3](O)[CH2-:2].C[CH:1]=O (exchange): broken C1–C2, N5–H6; formed C1–H6, S3–C4; barrier 61.5 ± 2.2 kcal/mol


CN=C=C(N=O)[SiH:1](N)N=[S:2] → CN=C=C(N=O)/[Si:1](N)=N\[SH:2] ([1,3] hydrogen shift): broken Si1–H3; formed S2–H3; barrier 40.7 ± 2.1 kcal/mol

N[SiH](N=S)C(N=[O:3])=[C:2]=N[CH3:1] → N[SiH](N=S)/C(=N/[OH:3])[C:2]1=N[CH2:1]1 (rearrangement): broken C1–H4; formed C1–C2, O3–H4; barrier 42.9 ± 2.1 kcal/mol

CN=C=C([N:1]=[O:2])[SiH:3](N)N=[S:4] → C[N+]#CC(=[NH:1])/[Si:3](N)=N\[S:4][O-:2] (rearrangement): broken N1–O2, Si3–H5; formed N1–H5, O2–S4; barrier 43.9 ± 2.3 kcal/mol

N[SiH](N=S)C(=C=[N:2][CH3:1])N=[O:3] → N[SiH](N=S)/C(C#[N:2])=N/[O:3][CH3:1] ([1,5] shift of a group): broken C1–N2; formed C1–O3; barrier 45.6 ± 2.1 kcal/mol


Clc1ccc([CH:3](C=[CH2:4])[NH:2]C=[CH2:1])cc1 → Clc1ccc(/[CH:3]=C/[CH2:4][CH2:1]C=[NH:2])cc1 ([3,3] sigmatropic shift): broken N2–C3; formed C1–C4; barrier 36.9 ± 0.9 kcal/mol

C=CC(c1ccc(Cl)cc1)[NH:2]C=[CH2:1] → C=CC(c1ccc(Cl)cc1)/[N:2]=C/[CH3:1] ([1,3] hydrogen shift): broken N2–H3; formed C1–H3; barrier 64.0 ± 0.9 kcal/mol

C=C[CH:3](N[CH:2]=[CH2:1])c1ccc(Cl)c[cH:4]1 → C=C[C:3]1=C2C=CC(Cl)=C[CH:4]2[CH2:1][CH2:2]N1 (rearrangement): broken C3–H5; formed C1–C4, C2–H5; barrier 71.9 ± 0.9 kcal/mol

C=CN[CH:1](C=C)c1ccc(Cl)c[cH:2]1 → C=CN/[C:1](C=C)=C1\C=CC(Cl)=C[CH2:2]1 (hydrogen shift): broken C1–H3; formed C2–H3; barrier 87.6 ± 1.0 kcal/mol


C=C/[CH:1]=C/[NH:2]C(COC)[CH:3]=[CH2:4] → C=C[C@H:1]1C=[N:2][C@@H](COC)[CH2:3][CH2:4]1 (rearrangement): broken N2–H5; formed C1–C4, C3–H5; barrier 66.9 ± 0.8 kcal/mol

C=C/[CH:1]=C/[NH:2]C(COC)[CH:3]=[CH2:4] → C=C[C@H:1]1C=[N:2][C@@H](COC)[C@H:3]1[CH3:4] (rearrangement): broken N2–H5; formed C1–C3, C4–H5; barrier 75.0 ± 0.9 kcal/mol